Calculated reaction energies (gas phase, electronic energies; products apart; closed-shell steps only; from a machine-learned potential, ±0.6 kcal/mol)

Reactions of CC(C)COC(N)(O)S

| product | reaction energy (kcal/mol) | kind |
|---|---|---|
| CC(C)COC(N)=O.S | -14.8 | loss of hydrogen sulfide |
| CC(C)COC(=O)S.N | -7.3 | loss of ammonia |
| CC(C)COC(N)=S.O | -6.9 | loss of water |
| CC(C)CO.NC(=O)S | -4.8 |  |


Reactions of CC(C)(S)C(C)(C)CF

| product | reaction energy (kcal/mol) | kind |
|---|---|---|
| C=C(C)C(C)(C)CF.S | 19.4 | loss of hydrogen sulfide |
| CC(C)=S.CC(C)CF | 16.1 |  |
| CCC(C)(F)C(C)(C)S | -5.6 |  |
| CC(C)(C)C(C)(S)CF | 0.7 |  |
| C=C(C)C(C)(C)S.CF | 23.5 | loss of fluoromethane |
| CC(C)=CF.C[C-](C)[SH2+] | 88.3 |  |